Calculated relative energies of isomers, kcal/mol (electronic energies, gas phase; best shapes found; machine-learned potential, ±0.7 kcal/mol)

OC(S)c1ccco1 < O[C@@H]1S[C@@]12CC=CO2 ≈ O/C(S)=C1\C=CCO1 < O[C@@H]1S[C@]12C=CCO2
0, 14, 14, 15

COC(=N)Cc1ccco1 < CO/C(N)=C\c1ccco1 < C=C=CC(=O)CC(=N)OC < COC(=N)C=C=C/C=C\O < N=C1C[C@@H]2C=C[C@@H](CO1)O2
0, 11, 28, 35, 73